Computed reactions, easiest found (electronic energies, gas phase; products apart; closed-shell steps only)

reactant: [SiH3]n1cccc1
product: [SiH3]C1C=CC=N1
barrier: 142 ± 2 kJ/mol
reaction energy: +98 ± 2 kJ/mol

reactant: [SiH3]n1cccc1
product: C1=CC2[SiH2]N2C1
barrier: 298 ± 2 kJ/mol
reaction energy: +167 ± 2 kJ/mol

reactant: [SiH3]n1cccc1
product: [SiH2-][N+]1=CCC=C1
barrier: 337 ± 2 kJ/mol
reaction energy: +205 ± 2 kJ/mol

reactant: [SiH3]n1cccc1
product: C1=CN2[SiH2]C2=C1.[H][H]
barrier: 397 ± 2 kJ/mol
reaction energy: +249 ± 2 kJ/mol

---

reactant: FC(F)(F)n1cccc1
product: FC(F)(F)C1C=CC=N1
barrier: 293 ± 3 kJ/mol
reaction energy: +45 ± 3 kJ/mol

reactant: FC(F)(F)n1cccc1
product: FC(F)=[N+]1[CH-]C=CC1F
barrier: 373 ± 3 kJ/mol
reaction energy: +287 ± 9 kJ/mol

reactant: FC(F)(F)n1cccc1
product: F.FC(F)=[N+]1[C-]=CC=C1
barrier: 375 ± 3 kJ/mol
reaction energy: +416 ± 3 kJ/mol

reactant: FC(F)(F)n1cccc1
product: F[C-](F)[N+]1=CC(F)C=C1
barrier: 427 ± 3 kJ/mol
reaction energy: +312 ± 3 kJ/mol

---

reactant: COC(=O)n1cccc1
product: COC(=O)C1C=CC=N1
barrier: 228 ± 3 kJ/mol
reaction energy: +85 ± 3 kJ/mol

reactant: COC(=O)n1cccc1
product: Cn1cccc1.O=C=O
barrier: 338 ± 3 kJ/mol
reaction energy: -35 ± 3 kJ/mol

reactant: COC(=O)n1cccc1
product: O=C1OCC2C=CCN12
barrier: 342 ± 3 kJ/mol
reaction energy: +22 ± 3 kJ/mol

reactant: COC(=O)n1cccc1
product: C=O.O[C]n1cccc1
barrier: 428 ± 3 kJ/mol
reaction energy: +299 ± 3 kJ/mol